Calculated relative energies of isomers, kcal/mol (electronic energies, gas phase; best shapes found; ±0.6 kcal/mol)

| isomer | energy |
|---|---|
| CC1=CNCO1 | 0.0 |
| C=C/C=N/CO | 5.9 |
| C=C=CNCO | 22.9 |

| isomer | energy |
|---|---|
| Cc1nc(=O)on1C=O | 0.0 |
| C/C(N=C=O)=N/OC=O | 6.4 |
| CC1=NC2OC(=O)N1O2 | 29.0 |
| CC1=NC(=O)OC2ON12 | 35.2 |